Reactions found by calculation (electronic energies, gas phase; reactants and products apart; closed-shell steps only; machine-learned potential)

C/N=C(\F)[CH:1]1[CH2:2][CH2:3][O:4]1 → C/N=C(\F)[CH:1]=[CH2:2].[CH2:3]=[O:4] (retro-[2+2] cycloaddition): broken C1–O4, C2–C3; activation energy 2.39 ± 0.09 eV; reaction energy 0.33 ± 0.02 eV

C/N=C(\F)[CH:1]1[CH2:2][CH2:3][O:4]1 → C/N=C(\F)[CH:1]=[O:4].[CH2:2]=[CH2:3] (retro-[2+2] cycloaddition): broken C1–C2, C3–O4; activation energy 2.99 ± 0.02 eV; reaction energy 0.39 ± 0.02 eV

C/[N:1]=C(\F)[CH:2]1CCO1 → C[NH:1]/C(F)=[C:2]1\CCO1 ([1,3] hydrogen shift): broken C2–H3; formed N1–H3; activation energy 3.17 ± 0.02 eV; reaction energy 0.50 ± 0.02 eV


Cl[C:4](P1CO1)=[O:3].OCC(C=[S:2])=[CH2:1] → OCC1=C[S:2][C:4](Cl)(P2CO2)[O:3][CH2:1]1 ([4+2] cycloaddition): formed C1–O3, S2–C4; activation energy 0.66 ± 0.04 eV; reaction energy -0.54 ± 0.04 eV


C1C[CH:3]=C1[O:2][F:1] → C1C[CH:3]([F:1])C1=[O:2] ([1,3] shift of a group): broken F1–O2; formed F1–C3; activation energy 0.50 ± 0.09 eV; reaction energy -3.94 ± 0.02 eV

FOC1=C[CH2:1][CH2:2]1 → FOC(C=[CH2:1])=[CH2:2] (ring opening): broken C1–C2; activation energy 1.47 ± 0.02 eV; reaction energy -0.38 ± 0.02 eV


N/[CH:1]=C(/C#CN=[S:2])CO → N[CH:1]1C(CO)=C=C=N[S:2]1 (ring closure (ring of 6)): formed C1–S2; activation energy 1.13 ± 0.09 eV; reaction energy 0.65 ± 0.09 eV

N/C=[C:1](/C#[C:2]N=S)[CH2:3][OH:4] → NC=[C:1]=C=[CH:2]N=S.[CH2:3]=[O:4] (loss of formaldehyde): broken C1–C3, O4–H5; formed C2–H5; activation energy 2.45 ± 0.09 eV; reaction energy 1.29 ± 0.09 eV

N/C=C(/[C:1]#CN=S)[CH2:2]O → N/C=C1/[C@H:1](C#[N+][S-])[C@H:2]1O (rearrangement): broken C2–H3; formed C1–C2, C1–H3; activation energy 2.46 ± 0.09 eV; reaction energy -0.18 ± 0.09 eV

N/C=C(\C[OH:3])[C:1]#CN=[S:2] → N/C=C1\C[O:3][S:2]N=C=[CH:1]1 (rearrangement): broken O3–H4; formed C1–H4, S2–O3; activation energy 2.97 ± 0.09 eV; reaction energy -0.27 ± 0.09 eV


CN[NH:1][C:2](OC)(ON)[F:3] → CN/[N:1]=[C:2](/OC)ON.[FH:3] (loss of hydrogen fluoride): broken N1–H4, C2–F3; formed F3–H4; activation energy 1.48 ± 0.03 eV; reaction energy 0.62 ± 0.03 eV

CN[NH:1][C:2](F)(OC)[O:3]N → CN/[N:1]=[C:2](\F)OC.N[OH:3] (fragmentation): broken N1–H4, C2–O3; formed O3–H4; activation energy 2.52 ± 0.03 eV; reaction energy 0.73 ± 0.03 eV

CN[NH:1][C:2](F)(ON)[O:3]C → CN/[N:1]=[C:2](\F)ON.C[OH:3] (loss of methanol): broken N1–H4, C2–O3; formed O3–H4; activation energy 2.79 ± 0.03 eV; reaction energy 0.94 ± 0.03 eV

COC(F)(ON)[NH:3][NH:2][CH3:1] → COC(F)(ON)[NH2:3].[CH2:1]=[NH:2] (fragmentation): broken C1–H4, N2–N3; formed N3–H4; activation energy 3.44 ± 0.03 eV; reaction energy -0.26 ± 0.03 eV

CNN[C:1](OC)([F:2])[O:3][NH2:4] → CNN[C:1](OC)=[O:3].[F:2][NH2:4] (fragmentation): broken C1–F2, O3–N4; formed F2–N4; activation energy 3.65 ± 0.03 eV; reaction energy 0.17 ± 0.03 eV


C=C(C)C(=[O:1])[O:2][CH2:3][CH2:4]Br → Br[CH:4]=[CH2:3].C=C(C)C([OH:1])=[O:2] (fragmentation): broken O2–C3, C4–H5; formed O1–H5; activation energy 2.38 ± 0.03 eV; reaction energy 0.74 ± 0.03 eV

C=C(C)C(=O)O[CH2:1][CH2:2][Br:3] → C=C(C)C(=O)O[CH:1]=[CH2:2].[BrH:3] (loss of hydrogen bromide): broken C1–H4, C2–Br3; formed Br3–H4; activation energy 2.80 ± 0.03 eV; reaction energy 0.91 ± 0.03 eV

CC(=[CH2:1])[C:2](=O)[O:3][CH2:4]CBr → BrC[CH:4]=[O:3].CC([CH3:1])=[C:2]=O (fragmentation): broken C2–O3, C4–H5; formed C1–H5; activation energy 2.97 ± 0.03 eV; reaction energy 1.46 ± 0.03 eV

C=C(C)C(=O)O[CH2:1][CH2:2][Br:3] → C=C(C)C(=O)O[CH:1]([CH3:2])[Br:3] (rearrangement): broken C1–H4, C2–Br3; formed C1–Br3, C2–H4; activation energy 3.01 ± 0.03 eV; reaction energy -0.08 ± 0.03 eV

BrCCO[C:3](C(=[CH2:1])[CH3:2])=[O:4] → BrCCO[C:3]1([OH:4])C(=[CH2:2])[CH2:1]1 (rearrangement): broken C2–H5; formed C1–C3, O4–H5; activation energy 3.40 ± 0.03 eV; reaction energy 2.25 ± 0.03 eV

BrCCOC(C(=[CH2:1])[CH3:2])=[O:3] → BrCCOC(=C1[CH2:1][CH2:2]1)[OH:3] (rearrangement): broken C2–H4; formed C1–C2, O3–H4; activation energy 3.66 ± 0.03 eV; reaction energy 2.02 ± 0.03 eV